Isomers by computed energy, kJ/mol (gas phase, no zero-point energy; best shapes found; ±3 kJ/mol)

C/C(N)=C1\C(=C/[SiH3])C1C < C[C@@H]1C(C=[SiH2])=C1[C@H](C)N < C[C@@H]1C2=C1[C@@](C)(N)[C@@H]2[SiH3]
0, 109, 231

---

C=C1S[C@@H](C)[C@@]1(S)OCCl < C=C[C@@]1(OCCl)S[C@@]1(C)S < C=CC(S)(OCCl)C(C)=S
0, 11, 23

---

CCN1C(=N)C(=O)OC1OC < CC/N=C(\N)C(=O)COC=O < CCNC(=N)C(=O)COC=O < CCN1C(=N)C(=O)COC1O < CCN1C(=N)C(O)=COC1O
0, 2, 6, 38, 53

---

O=C1CCOC=C1S < OC1=CCOCC1=S ≈ C=C(S)C(=O)CC=O < O=C1CCOCC1=S < C=CC(=O)C(=S)CO
0, 36, 36, 53, 77

---

CCC1=NC[C@@H](F)C[C@@H]1C < C/C=C1\NC[C@@H](F)C[C@@H]1C < C=C(F)CC(C)C(=N)CC < C/C=C1\[NH2+]CC(F)C[C-]1C
0, 20, 65, 279

---

CCNC(=O)C(C)=N < C=C(N)C(=O)NCC < C=C(N)/C(O)=N\CC < CCNC1(O)CC1=N < C=C1NC1(O)NCC
0, 18, 89, 239, 240